Calculated reactions (gas phase, electronic energies; closed-shell steps only; machine-learned potential)

Reactant: CC=C=C(F)Cl
Product: CC(Cl)C#CF
Barrier: 61.1 ± 0.5 kcal/mol

Reactant: CC=C=C(F)Cl
Product: C=CC#CF.Cl
Barrier: 62.2 ± 0.4 kcal/mol

Reactant: CC=C=C(F)Cl
Product: CC(F)C#CCl
Barrier: 65.9 ± 0.4 kcal/mol

Reactant: CC=C=C(F)Cl
Product: C=C/C=C(/F)Cl
Barrier: 67.9 ± 0.4 kcal/mol

Reactant: CC=C=C(F)Cl
Product: C=CC#CCl.F
Barrier: 72.2 ± 0.4 kcal/mol

Reactant: CC=C=C(F)Cl
Product: CC1C(F)=C1Cl
Barrier: 79.3 ± 2.1 kcal/mol

Reactant: CC=C=C(F)Cl
Product: CC#CC(F)Cl
Barrier: 83.0 ± 0.4 kcal/mol

---

Reactant: N/N=C1\CCC(N)(N)C1
Product: C=C(CCC(=N)N)NN
Barrier: 54.5 ± 0.6 kcal/mol

Reactant: N/N=C1\CCC(N)(N)C1
Product: N.N=C1CC/C(=N\N)C1
Barrier: 58.6 ± 0.6 kcal/mol

Reactant: N/N=C1\CCC(N)(N)C1
Product: N.N/N=C1/C=C(N)CC1
Barrier: 67.0 ± 0.6 kcal/mol

Reactant: N/N=C1\CCC(N)(N)C1
Product: CC/C(CC(=N)N)=N\N
Barrier: 77.9 ± 0.6 kcal/mol